Isomers by computed energy, kJ/mol (gas phase, no zero-point energy; best shapes found)

CC1=C(C)C(=O)C1 < C=C(C)C(C)=C=O < C=C=C(C)C(C)=O < C[C@@]12C[C@]1(C)C2=O < CC(C)=C1CC1=O
0, 12 ± 1, 39 ± 1, 99 ± 1, 128 ± 1

---

CC(=C=O)B(O)O < C=C(C=O)B(O)O < CC#COB(O)O < O=C1CC1B(O)O < OB(O)C1=C(O)C1 < C/C(=B\O)C(=O)O
0, 7 ± 2, 51 ± 2, 108 ± 2, 183 ± 2, 207 ± 2

---

CCC(=N)C(=N)C(C)C ≈ C/C=C(\N)C(=N)C(C)C < CCC1=NC1(N)C(C)C
0, 0, 97 ± 3